Ring closure (ring of 6): 5 computed examples (electronic energies, gas phase; closed-shell steps only)

barrier, reaction energy in kcal/mol
C=C(CC=C=NC)N=O | C[N+]1=C=CC/C(=N\[O-])C1 | 31.6 ± 0.7 | 28.1 ± 2.2
C#C/C(CBr)=C(N)\C=C(/C)Cl | CC1(Cl)C=C=C(CBr)C(N)=C1 | 38.0 ± 0.8 | 11.5 ± 0.8
CC#C/N=C\C(C)NN | CC1=[C-]N=CC(C)[NH+]1N | 41.5 ± 0.6 | 35.9 ± 0.6
CC#C/C(CN)=C(/Cl)C#N | CC1=C=C(CN)C(Cl)=C=N1 | 43.1 ± 0.7 | 37.7 ± 2.1
CC=C=C=NC=C=N | CC1C#CN=CC1=N | 49.0 ± 0.6 | 13.1 ± 0.6